Lowest calculated barriers found (gas phase, no zero-point energy; reactants and products apart; from a machine-learned potential)

reactant: C[C@@H]1[C@H](O)N1C=O
product: CC(C=O)/N=C/O
reaction energy: -13.2 ± 0.5 kcal/mol
barrier: 27.3 ± 0.5 kcal/mol

reactant: C[C@@H]1[C@H](O)N1C=O
product: C/C=[N+](\C=O)[CH-]O
reaction energy: 35.3 ± 0.5 kcal/mol
barrier: 46.4 ± 2.1 kcal/mol

* * *

reactant: N=CCF.[CH2-][S+](C)C
product: C=CNC[S+]([CH2-])C.F
reaction energy: -6.8 ± 0.6 kcal/mol
barrier: 38.6 ± 0.6 kcal/mol

* * *

reactant: C=N/C=N\C(CO)/N=C/O
product: C\N=C/N=C(CO)/N=C/O
reaction energy: -6.1 ± 0.7 kcal/mol
barrier: 26.1 ± 0.7 kcal/mol

reactant: C=N/C=N\C(CO)/N=C/O
product: C=N/C=N\C(CO)NC=O
reaction energy: -11.5 ± 0.7 kcal/mol
barrier: 37.0 ± 0.7 kcal/mol

reactant: C=N/C=N\C(CO)/N=C/O
product: C=N/C=N\C=N/CO.C=O
reaction energy: 32.1 ± 0.7 kcal/mol
barrier: 61.1 ± 0.7 kcal/mol